Easiest reactions found, calculated (electronic energies, gas phase; products apart; closed-shell steps only)

# C#C[C@H]1CC[C@H](Br)C1

| product | barrier (kJ/mol) | reaction energy (kJ/mol) |
|---|---|---|
| Br.C#CC1C=CCC1 | 211 ± 2 | 88 ± 3 |
| Br.C#CC1CC=CC1 | 227 ± 2 | 86 ± 3 |
| BrC1C=CCC1.C#C | 435 ± 3 | 106 ± 2 |


# CO[C@H]1CC[C@@H](C(C)C)C1

| product | barrier (kJ/mol) | reaction energy (kJ/mol) |
|---|---|---|
| CC(C)C1C=CCC1.CO | 283 ± 2 | 66 ± 2 |
| CO.C[C@H]1C[C@H]2CC[C@@H]1C2 | 418 ± 9 | 23 ± 2 |


# COC[C@H]1CC[C@@H](c2cccs2)C1

| product | barrier (kJ/mol) | reaction energy (kJ/mol) |
|---|---|---|
| C=O.C[C@H]1CC[C@@H](c2cccs2)C1 | 372 ± 9 | 38 ± 4 |